Computed reactions and their energies (gas phase, electronic energies; products apart; from a machine-learned potential, ±0.6 kcal/mol)

{
  "reactant": "ONC1(S)CCNC1",
  "reactions_kcal_mol": [
    {
      "product": "O[NH2+]C1([S-])CCNC1",
      "reaction_energy": 14,
      "type": "[1,3] hydrogen shift"
    },
    {
      "product": "O/N=C1\\CCNC1.S",
      "reaction_energy": 8,
      "type": "loss of hydrogen sulfide"
    },
    {
      "product": "OC1(NS)CCNC1",
      "reaction_energy": -25
    },
    {
      "product": "N=C(S)CCNCO",
      "reaction_energy": -26
    },
    {
      "product": "OC1(S)CNCCN1",
      "reaction_energy": -34
    }
  ]
}